Reactions found by calculation (gas phase, no zero-point energy; products apart; from a machine-learned potential, ±3 kJ/mol)

reactant: C[C@@]1(F)[CH2:1]C=C[C@@:2]1(C)[S:3]O
product: CC1(F)[CH:1]=CC=[C:2]1C.O[SH:3]
bonds: broken C1–H4, C2–S3; formed S3–H4
barrier: 211 kJ/mol
reaction energy: 120 kJ/mol

reactant: C[C@@]1(SO)C=CC[C@@:2]1([CH3:1])[F:3]
product: CC1(SO)C=CC[C:2]1=[CH2:1].[FH:3]
bonds: broken C1–H4, C2–F3; formed F3–H4
barrier: 246 kJ/mol
reaction energy: 67 kJ/mol